Isomers by computed energy, kJ/mol (gas phase, no zero-point energy; best shapes found)

isomer,energy
NC(=O)/C=C/O,0
N/C(O)=C\C=O,8 ± 2
N=C(O)/C=C/O,46 ± 2
NC(O)=C=CO,166 ± 2
[NH3+]C(O)=C=C[O-],297 ± 2

---

isomer,energy
C=N[C@]1(F)[C@@H](C)CS[C@]1(C)O,0
CC(=O)[C@@]1(F)[C@@H](C)CSN1C,33 ± 3
C=N[C@@](F)(C(C)=O)[C@@H](C)CS,42 ± 3
C=C1OCN[C@]1(F)[C@@H](C)CS,49 ± 3

---

isomer,energy
C=C1CC(/C=C/C=O)O1,0
C#CCC(O)/C=C/C=O,32 ± 2
C=C=CC(C=O)/C=C/O,45 ± 2
O=C[C@@H]1C=C=C[C@H](O)C1,75 ± 2
C#CC[C@@H]1O[C@H]1CC=O,93 ± 2
C#CC[C@@H]1O[C@H]1/C=C\O,104 ± 2
C#C[C@@H]1[C@@H](O)[C@@H]1/C=C\O,104 ± 2

---

isomer,energy
O=C1C=NC1[SiH2]CO,0
O=C1CN2OC[SiH2]C12,98 ± 2
O=C1C=[NH+]C1[SiH2]C[O-],195 ± 3

---

isomer,energy
O=C(CF)[C@@H]1C[C@H](O)C(=O)O1,0
O=C(/C=C/C(O)C(=O)O)CF,10 ± 3
O=C(O)C(O)/C=C/C(O)=C\F,56 ± 3

---

isomer,energy
C/C=C1\[SiH2][C@@]2(C)N[C@@H]1C(=S)O2,0
C=C[C@@]12[SiH2][C@@]3(C)N[C@@H]1[C@]2(S)O3,104 ± 3
C/C=C1\[SiH2][C@]2(C)O[C@]3(S)[C@H]1N23,163 ± 3

---

isomer,energy
NC(O)/C=C/C(=O)[SiH3],0
N[C@@H]1O[C@H]1CC(=O)[SiH3],47 ± 2
O/C([SiH3])=C\[C@@H]1N[C@H]1O,56 ± 2
O=C([SiH3])C[C@@H]1N[C@H]1O,62 ± 2
NC(O)C=C=C(O)[SiH3],74 ± 2
N[C@@H](O)C[C@@H]1[SiH2]C1=O,78 ± 2
N[C@@H](O)C[C@H]1[SiH2]C1=O,82 ± 2

---

isomer,energy
COC(N)C(C)=O,0
C=C(O)C(N)OC,44 ± 2
CO/C(N)=C(\C)O,45 ± 2

---

isomer,energy
C=C1C[PH]#[N+]C(C)=C1[O-],0
C=C1CP=NC(C)=C1O,29 ± 3
C=C1CP=[NH+]C(C)=C1[O-],35 ± 3
C=C(C)/C([O-])=C(/C)[N+]#P,79 ± 3
C=C1CC(C)(N=P)C1=O,145 ± 3

---

isomer,energy
C[C@@H]1COC[C@H]1[SiH2]O,0
C[C@@H]1COC[C@@H]1[SiH2]O,4 ± 2
C[C@@H]1CO[SiH2][C@@H]1CO,21 ± 2
C=C(C)C(CO)[SiH2]O,22 ± 2
CC1(C)OCC1[SiH2]O,49 ± 2